Computed reactions, easiest found (gas phase, electronic energies; products apart; closed-shell steps only; from a machine-learned potential)

**CC1=NC(C)(N)CO1**
1. CC#N.CC(=N)CO; barrier 2.34 ± 0.02 eV   reaction energy +0.92 ± 0.02 eV
2. CC(=N)COC(C)=N; barrier 2.69 ± 0.02 eV   reaction energy +0.55 ± 0.02 eV
3. Cc1coc(C)n1.N; barrier 2.95 ± 0.02 eV   reaction energy +0.24 ± 0.02 eV  (loss of ammonia)
4. C=C1N=C(C)CO1.N; barrier 3.08 ± 0.02 eV   reaction energy +1.02 ± 0.02 eV  (loss of ammonia)
5. CC/C(N)=N\C(C)=O; barrier 3.10 ± 0.02 eV   reaction energy -0.29 ± 0.02 eV
6. C=C1COC(C)=N1.N; barrier 3.29 ± 0.03 eV   reaction energy +0.80 ± 0.02 eV  (loss of ammonia)
7. CO/C(C)=N\C(C)=N; barrier 3.43 ± 0.03 eV   reaction energy +0.82 ± 0.02 eV

**C=CC(C#N)N(C)N**
1. C/C=C/C#N.CN=N; barrier 2.00 ± 0.03 eV   reaction energy +0.38 ± 0.02 eV
2. C/C=C/C#N.C=NN; barrier 2.13 ± 0.03 eV   reaction energy +0.28 ± 0.02 eV
3. C=CC=C=N.C=NN; barrier 2.32 ± 0.03 eV   reaction energy +1.41 ± 0.02 eV
4. C=C/C(C#N)=N/C.N; barrier 2.35 ± 0.02 eV   reaction energy -0.62 ± 0.02 eV  (loss of ammonia)
5. C=C/C(C#N)=N\C.N; barrier 2.55 ± 0.02 eV   reaction energy -0.46 ± 0.02 eV  (loss of ammonia)
6. C=CC(C#N)N=C.N; barrier 3.30 ± 0.02 eV   reaction energy -0.23 ± 0.02 eV  (loss of ammonia)
7. C#C.CN(N)C=C=N; barrier 3.62 ± 0.02 eV   reaction energy +2.95 ± 0.02 eV  (loss of acetylene)

**CC(P)=C=C(N)C(F)OCO**
1. CC(=P)/C=C(\N)C(F)OCO; barrier 1.93 ± 0.03 eV   reaction energy -0.74 ± 0.03 eV  ([1,3] hydrogen shift)
2. C/C(P)=C\C(N)=C\F.O=CO; barrier 2.13 ± 0.04 eV   reaction energy -0.69 ± 0.03 eV  (loss of formic acid)
3. C=O.CC(P)=C=C(N)C(O)F; barrier 2.19 ± 0.03 eV   reaction energy +0.70 ± 0.03 eV  (loss of formaldehyde)
4. CC1=[PH]=C1[C@H](N)[C@@H](F)OCO; barrier 2.42 ± 0.09 eV   reaction energy +0.03 ± 0.03 eV
5. C/C(P)=C\C(=N)C(F)OCO; barrier 2.54 ± 0.03 eV   reaction energy -0.63 ± 0.03 eV  ([1,3] hydrogen shift)

**C[C@](F)(Br)CN1C[C@H]1S**
1. CC(F)(Br)CNCC=S; barrier 1.44 ± 0.03 eV   reaction energy -0.42 ± 0.03 eV

**C=C(CS)SCNC**
1. C=NC.CC(=S)CS; barrier 1.44 ± 0.02 eV   reaction energy +0.66 ± 0.02 eV
2. C=C(S)CS.C=NC; barrier 1.76 ± 0.03 eV   reaction energy +0.82 ± 0.02 eV
3. C=C([CH-]S)[SH+]CNC; barrier 3.50 ± 0.03 eV   reaction energy +2.80 ± 0.02 eV  ([1,3] hydrogen shift)
4. C#CCS.CNCS; barrier 3.78 ± 0.03 eV   reaction energy +1.68 ± 0.02 eV
5. C=CSCNC.C=S; barrier 3.84 ± 0.02 eV   reaction energy +1.33 ± 0.02 eV
6. C=N.CCC(=S)CS; barrier 3.97 ± 0.09 eV   reaction energy +0.49 ± 0.02 eV

**NCCCCNN**
1. N.N=CCCCN; barrier 3.00 ± 0.09 eV   reaction energy -0.59 ± 0.02 eV  (loss of ammonia)
2. C=N.CCCNN; barrier 4.55 ± 0.02 eV   reaction energy +0.89 ± 0.02 eV

**CO/C(Cl)=C(/S)NO**
1. CO/C(Cl)=C(/[S-])[NH2+]O; barrier 1.37 ± 0.02 eV   reaction energy +0.50 ± 0.02 eV  ([1,3] hydrogen shift)
2. COC1(Cl)SC1=N.O; barrier 1.49 ± 0.02 eV   reaction energy -0.98 ± 0.02 eV  (loss of water)
3. CO[C@H](Cl)[C@]1(S)NO1; barrier 2.94 ± 0.02 eV   reaction energy +0.17 ± 0.02 eV

**CC=C=CN(N)CC**
1. CC=C=[C-]N([NH3+])CC; barrier 2.86 ± 0.02 eV   reaction energy +2.77 ± 0.02 eV  ([1,3] hydrogen shift)
2. CC=C=C/N=C\C.N; barrier 3.30 ± 0.02 eV   reaction energy -0.36 ± 0.02 eV  (loss of ammonia)